Computed barriers and reaction energies (gas phase, electronic energies; products apart; closed-shell steps only; machine-learned potential)

C=N[C:1](C)([NH2:2])[OH:3] → C=N[C:1](C)=[O:3].[NH3:2] (loss of ammonia): broken C1–N2, O3–H4; formed N2–H4; barrier 1.65 ± 0.02 eV   reaction energy 0.27 ± 0.02 eV

C=[N:1][C:2](C)(N)[OH:3] → C=[NH:1].C[C:2](N)=[O:3] (fragmentation): broken N1–C2, O3–H4; formed N1–H4; barrier 1.82 ± 0.02 eV   reaction energy 0.03 ± 0.02 eV

C=N[C:1](C)([NH2:2])[OH:3] → C=N[C:1](C)=[NH:2].[OH2:3] (loss of water): broken C1–O3, N2–H4; formed O3–H4; barrier 2.14 ± 0.02 eV   reaction energy 0.55 ± 0.02 eV

C[C:2](N)(N=[CH2:1])[OH:3] → C/[C:2](N)=N\[CH2:1][OH:3] ([1,3] shift of a group): broken C2–O3; formed C1–O3; barrier 2.37 ± 0.02 eV   reaction energy -0.18 ± 0.02 eV

C=[N:1][C:2](C)(O)[NH2:3] → C=[NH:1].C[C:2](O)=[NH:3] (fragmentation): broken N1–C2, N3–H4; formed N1–H4; barrier 2.44 ± 0.02 eV   reaction energy 0.49 ± 0.02 eV

CCSC(=[S:1])[CH:2](C)O[NH:3]C → CCS/C([SH:1])=[C:2](\C)O[NH:3]C (rearrangement): broken C2–H4, N3–H5; formed S1–H5, N3–H4; barrier 2.10 ± 0.03 eV   reaction energy 0.40 ± 0.03 eV

CNOC(C)C([S:3][CH2:2][CH3:1])=[S:4] → CNOC(C)C(=[S:3])[SH:4].[CH2:1]=[CH2:2] (loss of ethylene): broken C1–H5, C2–S3; formed S4–H5; barrier 2.21 ± 0.03 eV   reaction energy 1.26 ± 0.03 eV

CCSC(=S)[CH:1](C)[O:2][NH:3]C → CCSC(=S)[C:1](C)=[O:2].C[NH2:3] (loss of methylamine): broken C1–H4, O2–N3; formed N3–H4; barrier 2.28 ± 0.03 eV   reaction energy -1.16 ± 0.03 eV

CCSC(C(C)O[NH:2]C)=[S:1] → CC/[S+]=C(\C(C)O[N-:2]C)[SH:1] ([1,5] hydrogen shift): broken N2–H3; formed S1–H3; barrier 2.38 ± 0.09 eV   reaction energy 2.03 ± 0.09 eV

CCSC(=S)C(C)[O:1][NH:2][CH3:3] → CCSC(=S)C(C)[OH:1].[NH:2]=[CH2:3] (fragmentation): broken O1–N2, C3–H4; formed O1–H4; barrier 2.62 ± 0.03 eV   reaction energy -0.76 ± 0.03 eV

CC(C)[C@H:1]([SiH3])[C@@H:2](C)[CH2:3][SiH3] → C/[CH:2]=[CH:3]\[SiH3].CC(C)[CH2:1][SiH3] (fragmentation): broken C1–C2, C3–H4; formed C1–H4; barrier 4.33 ± 0.03 eV   reaction energy 0.80 ± 0.03 eV

CN1C[CH2:3][CH:2]([BH:1]C)O1 → CN1C[CH:3]=[CH:2]O1.C[BH2:1] (fragmentation): broken B1–C2, C3–H4; formed B1–H4; barrier 1.52 ± 0.02 eV   reaction energy 1.41 ± 0.02 eV

CBC1CC[N:1]([CH3:2])[O:3]1 → CBC(CC[N:1]=[CH2:2])[OH:3] (rearrangement): broken N1–O3, C2–H4; formed O3–H4; barrier 2.53 ± 0.02 eV   reaction energy -0.98 ± 0.02 eV

CBC1C[CH2:1][N:2](C)[O:3]1 → CBC(C/[CH:1]=[N:2]/C)[OH:3] (rearrangement): broken C1–H4, N2–O3; formed O3–H4; barrier 2.75 ± 0.09 eV   reaction energy -1.19 ± 0.02 eV

CCO[C@:1]([C@H](S)OCS)([OH:2])[SH:3] → CCO[C:1](C(S)OCS)=[O:2].[SH2:3] (loss of hydrogen sulfide): broken C1–S3, O2–H4; formed S3–H4; barrier 1.56 ± 0.03 eV   reaction energy -0.14 ± 0.03 eV

CCO[C@:1]([C@H](S)OCS)([OH:2])[SH:3] → CCO[C:1](C(S)OCS)=[S:3].[OH2:2] (loss of water): broken C1–O2, S3–H4; formed O2–H4; barrier 1.60 ± 0.03 eV   reaction energy 0.19 ± 0.03 eV

CC[O:1][C@:2](O)([C@@H](S)OCS)[SH:3] → CC[OH:1].O[C:2](C(S)OCS)=[S:3] (loss of ethanol): broken O1–C2, S3–H4; formed O1–H4; barrier 1.71 ± 0.03 eV   reaction energy 0.53 ± 0.03 eV

CCO[C@@](O)(S)[C@@H:1]([SH:2])[O:3]CS → CCOC(O)(S)[CH:1]=[S:2].SC[OH:3] (fragmentation): broken C1–O3, S2–H4; formed O3–H4; barrier 1.82 ± 0.03 eV   reaction energy 0.66 ± 0.03 eV

CCO[C@@](O)(S)[C@@H](S)[O:1][CH2:2][SH:3] → CCO[C@@](O)(S)[C@@H](S)[OH:1].[CH2:2]=[S:3] (fragmentation): broken O1–C2, S3–H4; formed O1–H4; barrier 1.96 ± 0.03 eV   reaction energy 0.86 ± 0.03 eV

CC[O:1][C@:2](S)([C@H](S)OCS)[OH:3] → CC[OH:1].SCOC(S)[C:2](S)=[O:3] (loss of ethanol): broken O1–C2, O3–H4; formed O1–H4; barrier 1.98 ± 0.03 eV   reaction energy 0.32 ± 0.03 eV

CC(C)[NH:1][O:2]/C=C(/O)[NH2:3] → CC(C)[NH2:1].OC(C=[O:2])=[NH:3] (fragmentation): broken N1–O2, N3–H4; formed N1–H4; barrier 0.73 ± 0.03 eV   reaction energy -1.69 ± 0.03 eV

CC(C)[NH:1][O:2]/C=[C:3](\N)O → CC(C)[NH:1][C:3](N)(O)C=[O:2] ([1,3] shift of a group): broken N1–O2; formed N1–C3; barrier 0.79 ± 0.09 eV   reaction energy -2.02 ± 0.03 eV